Calculated reactions (electronic energies, gas phase; closed-shell steps only; from a machine-learned potential)

{"reactant": "N[C@H]1CS[C@H]2CCC[Si@@]12Cl", "reactions_kcal_mol": [{"product": "N[Si@]12CCC[C@@H]1SC[C@H]2Cl", "barrier": 66, "error": 1}, {"product": "[NH3+][C@H]1[CH-]S[C@H]2CCC[Si@@]12Cl", "barrier": 66, "error": 1, "type": "[1,3] hydrogen shift"}, {"product": "N[C@@H](CS)[Si@@]1(Cl)C=CCC1", "barrier": 74, "error": 1}, {"product": "[NH2+]=CCSC1CCC[Si-]1Cl", "barrier": 82, "error": 2, "type": "ring opening"}, {"product": "NC1CSCCC/C=[Si]\\1Cl", "barrier": 99, "error": 1}]}